O=C(Cl)CCO with 6 partners: lowest calculated barriers found (gas phase, electronic energies; reactants and products apart; ±0.7 kcal/mol)

- acetic acid → CC(=O)OC(O)(Cl)CCO (barrier 15 kcal/mol, reaction energy -3 kcal/mol)
- methanethiol → CSC(=O)CCO.Cl (barrier 21 kcal/mol, reaction energy -8 kcal/mol)
- phenol → O=C1C=CC=C[C@@H]1[C@@](O)(Cl)CCO (barrier 30 kcal/mol, reaction energy +8 kcal/mol)
- methylamine → CNC(O)(Cl)CCO (barrier 32 kcal/mol, reaction energy -8 kcal/mol)
- 1,3-butadiene → C=CC(Cl)CC(=O)CCO (barrier 39 kcal/mol, reaction energy -14 kcal/mol)
- 1-methoxybutadiene → C=CCC(OC)OCCC(=O)Cl (barrier 50 kcal/mol, reaction energy -14 kcal/mol)